Ring closure (ring of 4), calculated reaction energy and barrier (gas phase, no zero-point energy; closed-shell steps only)

(reaction energy, barrier; kJ/mol)
C=CC(Br)=C=O | O=C1CC=C1Br | -11 ± 2 | 113 ± 2
C=C(C=O)C(=S)OC=O | O=COC1=C(C=O)CS1 | 0 ± 3 | 119 ± 3
C/C(=[NH+]\CN)P(C)C | CP(C)C1(C)NC[NH2+]1 | 106 ± 2 | 143 ± 2
C=C(C)C(=C)C(=O)O | CC1=C(C(=O)O)CC1 | 14 ± 1 | 166 ± 1
C=CC/C(=C/F)N=O | C=CCC1=NOC1F | -31 ± 2 | 174 ± 3
C=C(C)C(=C)C(C)[SiH3] | CC1=C(C(C)[SiH3])CC1 | 24 ± 2 | 186 ± 2
C=C=C(CN)C(N)O | C=C1[NH2+]C(O)[C-]1CN | 152 ± 2 | 199 ± 2
CCSS/C(C)=C(/C)C=O | CCSSC1(C)OC=C1C | 91 ± 3 | 217 ± 3
CC1=COC(Br)=C=C1Cl | CC1=C(Cl)C2=C(Br)OC12 | 124 ± 3 | 254 ± 3
C=C1COC(Cl)C(C)=N1 | C[C@]12CC(=N1)CO[C@H]2Cl | 223 ± 3 | 283 ± 3